Calculated reactions, lowest barriers found (gas phase, no zero-point energy; reactants and products apart; machine-learned potential)

# BCC(F)(CN)C(=O)F
1. BF.C=C(CN)C(=O)F; activation energy 16.2 ± 0.6 kcal/mol   ΔE = -20.6 ± 0.6 kcal/mol
2. NCC(F)(C=O)CBF; activation energy 17.2 ± 0.6 kcal/mol   ΔE = -37.1 ± 0.6 kcal/mol
3. BCC1(F)CNC1=O.F; activation energy 39.9 ± 0.6 kcal/mol   ΔE = +15.5 ± 0.6 kcal/mol  (loss of hydrogen fluoride)
4. BC/C(F)=C(/O)F.C=N; activation energy 53.9 ± 0.6 kcal/mol   ΔE = +49.2 ± 0.6 kcal/mol
5. BC/C(F)=C(\O)F.C=N; activation energy 54.5 ± 0.6 kcal/mol   ΔE = +51.5 ± 0.6 kcal/mol
6. B/C=C(/CN)C(=O)F.F; activation energy 55.9 ± 0.6 kcal/mol   ΔE = +12.3 ± 0.6 kcal/mol  (loss of hydrogen fluoride)
# N#C/N=C\CN.N=c1c#cc(=O)o[pH]1
1. N=c1[pH]oc(=O)c2c1N=C=NC2CN; activation energy 4.8 ± 1.0 kcal/mol   ΔE = -52.2 ± 1.0 kcal/mol  ([4+2] cycloaddition)
2. N#CNC(CN)/N=c1/c#cc(=O)o[pH]1; activation energy 30.8 ± 1.0 kcal/mol   ΔE = -18.3 ± 1.0 kcal/mol  (addition)
# C/C=C(/N)[SiH3].O=C(F)CF
1. C[C@H](C(=N)[SiH3])[C@](O)(F)CF; activation energy 13.0 ± 0.7 kcal/mol   ΔE = -12.8 ± 0.7 kcal/mol  (addition)
# C=C1[C]N=CC1.COC1=CC1C
1. C=C1CC=N[C@]12C(OC)=C[C@H]2C; activation energy 10.6 ± 2.2 kcal/mol   ΔE = -118.4 ± 2.2 kcal/mol